Retro-[4+2] cycloaddition, calculated (gas phase, electronic energies; closed-shell steps only; machine-learned potential, ±3 kJ/mol)

(barrier; kJ/mol)
C=C1CC2=CN2O1 | C=C1C=N1.C=C=O | 6
O=c1on(O)ccc1=S | O/N=C/C=C=S.O=C=O | 91
C=C1SC2C=C(C2)C1(C)C | C=C=S.CC(C)=C1C=CC1 | 110
CC1=C(F)[C@H]2C=N[C@]1(C)C2 | C#N.CC1=C(C)C(F)=CC1 | 113
CC1=C=NC(=O)CN1 | C=N.CC#CN=C=O | 138
C[C@H]1C=CO[C@@H](C)N1 | C/C=C/C=O.CC=N | 176
CC1=CCCC(C)(N)O1 | C=C(C)N.C=CC(C)=O | 187
CC1(N)C=NCN=C1Cl | C#N.C=N/C(Cl)=C(\C)N | 238
C[C@H]1CN=NC[C@H]1F | C/C=C\F.C=NN=C | 279
COC1=NCCCC1N | C=C.C=N/C(=C/N)OC | 285